Calculated reaction energies (electronic energies, gas phase; products apart)

Start: C#CC(N=O)(PCC)SC
* C#CC1(SC)[NH+]([O-])P1CC, ΔE = 43 ± 3 kJ/mol
* C#C/C(=N/O)SC.CC=P, ΔE = 48 ± 3 kJ/mol
* C=C=C(N=O)SC.CC=P, ΔE = 110 ± 3 kJ/mol
* C#CC(SC)P(CC)N=O, ΔE = -22 ± 9 kJ/mol


Start: CCN=C=CP(N)CNC
* CC/N=C1/CP(N)CN1C, ΔE = -110 ± 3 kJ/mol
* C=C=NCC.CNCP=N, ΔE = 144 ± 3 kJ/mol
* CCN[C]C1CNCP1N, ΔE = 49 ± 3 kJ/mol
* CCN=C=CP=N.CNC, ΔE = 103 ± 3 kJ/mol


Start: CC1=C(N)OC=CC[SiH2]1
* C1=CO[SiH2]C1.CC#CN, ΔE = 73 ± 3 kJ/mol
* CC1(C(N)=O)C=CC[SiH2]1, ΔE = -121 ± 3 kJ/mol
* C[C@H]1[SiH2]C=C[C@H]2O[C@]21N, ΔE = 33 ± 3 kJ/mol
* C=C1[SiH2]CC[C@H]2O[C@@]12N, ΔE = 21 ± 3 kJ/mol